Calculated relative energies of isomers, kcal/mol (electronic energies, gas phase; best shapes found)

CC#CCCC(C)=O < C=C=C(C)OC(=C)C < C=C1CC(C)=[O+][C-]1C
0.0, 22.7 ± 0.3, 28.5 ± 2.0

---

C[C@]12CCC[C@H]1OCC2 < CC1(C)CCCC1C=O < C=CC1OCCC1(C)C ≈ C[C@H]1C[C@]2(C)CCO[C@H]12 < C[C@@H]1[C@H]2CC(C)(C)[C@@H]1O2 < C=C(C)CCO/C=C/C
0.0, 1.7 ± 0.4, 18.5 ± 0.4, 18.5 ± 0.4, 27.3 ± 0.4, 33.3 ± 0.4